Calculated reaction energies (gas phase, no zero-point energy; reactants and products apart; closed-shell steps only; from a machine-learned potential, ±0.6 kcal/mol)

reaction, reaction energy (kcal/mol)
C=C(N)C#CC1=NCC1>>C=NC(=C)C#CC(=C)N,-3.7
C=C(N)C#CC1=NCC1>>NC1=C=C=C=NCCC1,36.1
C=C(N)C#CC1=NCC1>>C=C(N)C=C=C1CC=N1,1.7
C=C(N)C#CC1=NCC1>>C#CC1=NCC1.C=C=N,33.7
CC(=O)C1(C)CCPN1>>C/C(O)=C(\C)CCP=N,25.5
CC(=O)C1(C)CCPN1>>CC(=O)C(C)(N)CC=P,25.9
CC(=O)C1(C)CCPN1>>C=C(O)C1(C)CCPN1,12.0
CC(=O)C1(C)CCPN1>>C[C@@]1(O)P2CC[C@@]1(C)N2,9.0
CC(=O)C1(C)CCPN1>>C.CC(=O)C1=NPCC1,15.1
CC(=O)C1(C)CCPN1>>CCP/N=C(/C)C(C)=O,16.9
N/C=N\C(Cl)C=O>>Cl.N=C/N=C/C=O,21.2
N/C=N\C(Cl)C=O>>O[C@H]1NC=N[C@H]1Cl,-7.0
CC/N=C1/N(O)C(O)N1S>>CC/N=C(\NS)N(O)C=O,-20.6
CC/N=C1/N(O)C(O)N1S>>CC/N=C(/NO)N(S)C=O,-17.3
CC/N=C1/N(O)C(O)N1S>>C=C.N=C1N(O)C(O)N1S,20.3
O=C(CF)OSOO>>OC1(CF)OOSO1,11.1
O=C(CF)OSOO>>O=C(CF)O[SH+]O[O-],54.2
O=C(CF)OSOO>>O=C(CF)OS(=O)O,-72.6
CC(Cl)=C=S.ClC1C=CCO1>>C=C(Cl)C(=S)[C@H]1CO[C@H](Cl)C1,-30.7